Loss of ketene, calculated barrier and reaction energy (gas phase, no zero-point energy; products apart; closed-shell steps only; machine-learned potential)

(barrier, reaction energy; kJ/mol)
C=C(Br)C(=C=N)C(C)=O | C=C(Br)C#CN.C=C=O | 313 ± 3 | 188 ± 3
C#CON1CNC(C)C1 | C=C=O.CC1C=NCN1 | 66 ± 3 | -235 ± 3
COC(Cl)(Cl)C(C)=O | C=C=O.COC(Cl)Cl | 377 ± 2 | 116 ± 2
C#CON1CNC(C)C1 | C=C=O.CC1CN=CN1 | 53 ± 3 | -269 ± 3
C=CC(C)(O)C(=C)O | C/C=C(/C)O.C=C=O | 178 ± 2 | 46 ± 1
CC(=O)C(Br)C=S | C=C=O.S/C=C/Br | 210 ± 2 | 120 ± 2
C=CC(NC(C)=O)OC#N | C=C=O.C=CC(N)OC#N | 330 ± 3 | 147 ± 3
C=CC(C)(O)C(=C)O | C=C=O.C=CC(C)O | 405 ± 1 | 74 ± 1
C=CC(CON=S)C(C)=O | C/C=C/CON=S.C=C=O | 291 ± 3 | 111 ± 3
C#COC(F)(S)C(=O)C#C | C#CC(=O)C(F)=S.C=C=O | 88 ± 3 | -98 ± 3